Calculated reactions, lowest barriers found (electronic energies, gas phase; reactants and products apart; closed-shell steps only; ±3 kJ/mol)

**NN(C(=O)O)C(F)F**
→ NNC(F)F.O=C=O: Ea = 190 kJ/mol, ΔE -8 kJ/mol
→ OC1(O)NN1C(F)F: Ea = 314 kJ/mol, ΔE 156 kJ/mol
→ N/N=C(\O)OC(F)F: Ea = 356 kJ/mol, ΔE 70 kJ/mol
→ NO/C(O)=N/C(F)F: Ea = 368 kJ/mol, ΔE 145 kJ/mol
→ NN1C(O)(O)C1(F)F: Ea = 376 kJ/mol, ΔE 206 kJ/mol

* * *

**CNC1=CCN1.N#CC1O[SiH2]1**
→ C/N=C1\NC[C@@H]1C(=N)[C@@H]1O[SiH2]1: Ea = 67 kJ/mol, ΔE -104 kJ/mol
→ C/N=C1/NC[C@@H]1C(=N)[C@@H]1O[SiH2]1: Ea = 105 kJ/mol, ΔE -106 kJ/mol
→ CNC1=CCN1C(=N)C1O[SiH2]1: Ea = 202 kJ/mol, ΔE -78 kJ/mol

* * *

**C=C(OCC)C(C)(N)C(=S)Cl**
→ C=C.CC(=O)C(C)(N)C(=S)Cl: Ea = 213 kJ/mol, ΔE 38 kJ/mol
→ CCO[C@@]1(C)N[C@]1(C)C(=S)Cl: Ea = 289 kJ/mol, ΔE 33 kJ/mol
→ C=C(OCC)C([CH2-])([NH3+])C(=S)Cl: Ea = 293 kJ/mol, ΔE 256 kJ/mol
→ C=C.C=C(O)C(C)(N)C(=S)Cl: Ea = 295 kJ/mol, ΔE 81 kJ/mol
→ C#COCC.C/C([NH3+])=C(/[S-])Cl: Ea = 311 kJ/mol, ΔE 276 kJ/mol

* * *

**C/C=N/CC#N.O[C@@H]1N[C@H]1CCl**
→ C[C@H](NCC#N)O[C@@H]1N[C@H]1CCl: Ea = 185 kJ/mol, ΔE -49 kJ/mol
→ C/C=N/CC(=N)N1[C@@H](O)[C@@H]1CCl: Ea = 210 kJ/mol, ΔE -50 kJ/mol
→ C/C=N/CC(=N)O[C@@H]1N[C@H]1CCl: Ea = 211 kJ/mol, ΔE -48 kJ/mol